Computed reactions and their energies (gas phase, no zero-point energy; relative to separate molecules; machine-learned potential, ±0.03 eV)

CC(=O)N=[N+]=[N-].Nc1ccccc1

| product | reaction energy (eV) | kind |
|---|---|---|
| CC(=O)N1N=N[C@@H]2C=CC(N)=C[C@@H]21 | +0.14 | [3+2] cycloaddition |
| CC1=N[N+](=[N-])[C@@H]2C=C(N)C=C[C@@H]2O1 | +2.23 | [4+2] cycloaddition |


C1=CCC=C1.[N-]=[N+]=NC(=O)CC(F)F

| product | reaction energy (eV) | kind |
|---|---|---|
| O=C(CC(F)F)N1N=N[C@@H]2CC=C[C@@H]21 | -1.28 | [3+2] cycloaddition |
| N#[N+][C@@H]1C=C[C@H](/N=C(/[O-])CC(F)F)C1 | +0.56 |  |


C1=CCC=C1.CC(=O)N=[N+]=[N-]

| product | reaction energy (eV) | kind |
|---|---|---|
| CC(=O)N1N=N[C@@H]2CC=C[C@@H]21 | -1.25 | [3+2] cycloaddition |
| C/C([O-])=N/[N+]1=N[C@@H]2C=C[C@H]1C2 | +0.43 | [4+2] cycloaddition |
| CC(O)(N=[N+]=[N-])C1C=CC=C1 | -0.18 | addition |
| C/C([O-])=N/[N+](=N)C1C=CC=C1 | +0.39 | addition |
| CC1=N[N+](=[N-])[C@@H]2C=CC[C@@H]2O1 | +0.93 | [4+2] cycloaddition |
| C/C([O-])=N/[N+](=N)C1=CCC=C1 | +0.17 | addition |